Isomers, calculated energies in kcal/mol (gas phase, no zero-point energy; best shapes found; ±0.6 kcal/mol)

N/C=C1/CC1C#CS < NC[C@@]12C[C@@H]1C2=C=S < [S-]C1=C2[C@H]3C[C@@]23C[NH2+]1
0, 8, 36